Isomers by computed energy, kJ/mol (gas phase, electronic energies; best shapes found; ±2 kJ/mol)

| isomer | energy |
|---|---|
| CC(N)(Cl)[Si](C)(C)S | 0 |
| CC(S)(Cl)[Si](C)(C)N | 2 |
| C[Si](C)(N)C(Cl)CS | 9 |
| C[C-]([SH+]Cl)[Si](C)(C)N | 114 |

---

| isomer | energy |
|---|---|
| C[C@H]1CCC(C)(C)[C@]1(C)N | 0 |
| C=C(C)[C@](C)(N)[C@@H](C)CC | 74 |
| CC[C@H](C)[C@@]1(C)NC1(C)C | 99 |

---

| isomer | energy |
|---|---|
| C[C@H](C=O)O[C@@H](F)SC(=O)O | 0 |
| C[C@H]1O[C@@H](F)SC(=O)O[C@@H]1O | 8 |
| C/C(=C\O)OC(F)SC(=O)O | 38 |

---

| isomer | energy |
|---|---|
| CC(C)C(F)=S | 0 |
| CCCC(F)=S | 6 |
| C[C@H]1C[C@@]1(F)S | 75 |